Easiest reactions found, calculated (gas phase, electronic energies; ±2 kJ/mol)

C[C@@H]1C[C@](C)(O)N1Cl

| product | barrier (kJ/mol) | reaction energy (kJ/mol) |
|---|---|---|
| CC(=O)CC(C)NCl | 173 | -33 |
| CC(=O)N(Cl)C(C)C | 337 | -70 |